[1,3] hydrogen shift, calculated (gas phase, electronic energies; closed-shell steps only)

reaction energy, barrier in kcal/mol
- CC(=O)C(C)(ON)C(F)F → C=C(O)C(C)(ON)C(F)F: 10.0 ± 0.7, 73.0 ± 0.7
- C=C=C1CC(=S)[SiH2]C1C=N → C=C=C1CC(=S)[SiH2]/C1=C\N: -2.9 ± 0.7, 56.0 ± 0.7
- C[C@@H]1CO[C@H](Cl)C(=O)C1=O → CC1COC(Cl)=C(O)C1=O: -5.1 ± 0.7, 76.1 ± 0.7
- O=C1CCC(O)(O)C1 → OC1=CC(O)(O)CC1: 11.1 ± 0.3, 76.1 ± 0.4
- N/C=C/OCBr → [NH3+]/C=[C-]/OCBr: 57.5 ± 0.4, 63.5 ± 0.5
- CS(=O)(=O)c1ccc(OC(F)(F)F)cc1 → C=S(=O)(O)c1ccc(OC(F)(F)F)cc1: 48.1 ± 1.1, 64.0 ± 1.1
- NN(N)CC(=O)Cl → NN(N)/C=C(/O)Cl: 22.0 ± 0.5, 75.1 ± 0.5
- CC(=S)C(=O)C[SiH3] → CC(=S)/C(O)=C/[SiH3]: 2.2 ± 0.5, 62.4 ± 0.5
- CC(N)C/C=N/O → CC(N)CCN=O: 15.6 ± 0.5, 75.8 ± 0.5
- CS(=O)c1ccc(Br)cc1 → [CH2-][S+](O)c1ccc(Br)cc1: 29.0 ± 0.7, 50.8 ± 0.7
- CS(=O)(=O)c1ccc(S)cc1 → C=S(=O)(O)c1ccc(S)cc1: 48.4 ± 0.8, 63.7 ± 0.8
- Cc1ccc(C(N)=O)cc1 → Cc1ccc(C(=N)O)cc1: 11.3 ± 0.7, 44.7 ± 0.7
- C=CCc1ccc(C(C)=O)cc1 → C/C=C/c1ccc(C(C)=O)cc1: -4.7 ± 0.5, 77.5 ± 0.5